Addition: 9 computed examples (gas phase, no zero-point energy; relative to separate molecules; closed-shell steps only; from a machine-learned potential, ±0.8 kcal/mol)

(barrier; kcal/mol)
C1NC2=C1CN2.C=C=CPC | C=C(/C=P\C)[C@]12CN[C@H]1NC2 | 6.4
[CH2-][S+](C)C.[N-]=[N+]=NC(=O)CB(O)O | C[S+](C)C/N=N\N=C(/[O-])CB(O)O | 11.4
CCC(=S)CCl.N#CC(N)=S | C/C=C(\CCl)SC(=N)C(N)=S | 23.3
C=CC(N)CO.N=NC(=S)C=O | N=NC(=S)C(O)C/C=C(\N)CO | 25.5
BrC1=NCCC1.N=CCSCO | N[C@@H](CSCO)[C@@]1(Br)CCC=N1 | 35.6
C=CCP(C)O.[C-]#[N+]CC=C=O | [C-]#[N+]/C=C\C(=O)C(C)CP(C)O | 36.6
CB(P)OC=S.O=C1CCC1O | CB(P)OCSOC1=CCC1O | 48.1
CN(C)C.Clc1coc(Cl)n1 | CN(C)C[C@@H]1OC(Cl)=N[C@H]1Cl | 64.7
C1=CP2CC2S1.CC(C)=CCF | CC(C)(CCF)C12CP1C=CS2 | 77.5